Calculated reactions (electronic energies, gas phase; relative to separate molecules; closed-shell steps only; machine-learned potential)

C/[C:1](O)=[C:2](/O)F.NC(C=O)[CH2:3]N → C[C@H:1](O)[C@:2](O)(F)[C@@H:3](N)[C@H](N)C=O (addition): broken C3–H4; formed C1–H4, C2–C3; barrier 87 ± 1 kcal/mol

CO[CH:1](C)[O:2][CH2:3][Cl:4] → CO[CH:1](C)[Cl:4].[O:2]=[CH2:3] (loss of formaldehyde): broken C1–O2, C3–Cl4; formed C1–Cl4; barrier 49 ± 1 kcal/mol

C[O:1][CH:2](OCCl)[CH3:3] → C[OH:1].ClCO[CH:2]=[CH2:3] (loss of methanol): broken O1–C2, C3–H4; formed O1–H4; barrier 70 ± 1 kcal/mol

C[CH:3]([O:2][CH3:1])[O:4]CCl → C[CH:3]=[O:2].ClC[O:4][CH3:1] (loss of acetaldehyde): broken C1–O2, C3–O4; formed C1–O4; barrier 80 ± 1 kcal/mol

C[C:1](N)(SC#N)[CH2:2][SH:3] → C[CH:1](N)SC#N.[CH2:2]=[S:3] (fragmentation): broken C1–C2, S3–H4; formed C1–H4; barrier 87 ± 1 kcal/mol

C1C([OH:1])=[N:2][C@H]2C[C@@H]1N2 → C1C(=[O:1])[NH:2][C@H]2C[C@@H]1N2 ([1,3] hydrogen shift): broken O1–H3; formed N2–H3; barrier 40 ± 1 kcal/mol

OC1=N[C@H:1]2C[C@@H]([CH2:2]1)[NH:3]2 → OC1=[CH:2]C([NH2:3])C[CH:1]=N1 (rearrangement): broken C1–N3, C2–H4; formed N3–H4; barrier 61 ± 1 kcal/mol

OC1=N[C@H:1]2[CH2:2][C@@H:3](C1)[NH:4]2 → O/C(C[CH:3]=[NH:4])=N/[CH:1]=[CH2:2] (rearrangement): broken C1–N4, C2–C3; barrier 70 ± 1 kcal/mol

C1C([OH:1])=N[C@H:2]2C[C@@H]1[NH:3]2 → C1C(=[O:1])N=[CH:2]CC1[NH2:3] (rearrangement): broken O1–H4, C2–N3; formed N3–H4; barrier 72 ± 1 kcal/mol

OC1=N[C@H:1]2[CH2:2][C@@H:3](C1)[NH:4]2 → O/C(C[CH:3]=[CH2:2])=N/[CH:1]=[NH:4] (rearrangement): broken C1–C2, C3–N4; barrier 74 ± 1 kcal/mol

C(#CN1CC1)C(C#C[OH:1])=[S:2] → C(=C=[O:1])=C(C#CN1CC1)[SH:2] ([1,5] hydrogen shift): broken O1–H3; formed S2–H3; barrier 28 ± 1 kcal/mol

S=C(C#CN1CC1)[C:2]#C[OH:1] → S=C(C#CN1CC1)[CH:2]=C=[O:1] (rearrangement): broken O1–H3; formed C2–H3; barrier 60 ± 1 kcal/mol

OC#CC(C#[C:2]N1C[CH2:3]1)=[S:1] → OC#CC(=C=[C:2]1N2C[CH:3]21)[SH:1] (rearrangement): broken C3–H4; formed S1–H4, C2–C3; barrier 67 ± 1 kcal/mol

O[C:1]#C[C:2](=[S:3])[C:4]#[C:5]N1CC1 → O[C:1]1=C=[C:2]=[S+:3][C-:4]=[C:5]1N1CC1 (rearrangement): broken C2–C4; formed C1–C5, S3–C4; barrier 74 ± 1 kcal/mol

CO/C(Cl)=C(/N)[N:1]([Cl:2])[CH2:3]O → CO/C(Cl)=C(N)\[N:1]=[CH:3]/O.[ClH:2] (loss of hydrogen chloride): broken N1–Cl2, C3–H4; formed Cl2–H4; barrier 40 ± 2 kcal/mol

CO/C(Cl)=C(/N)[N:1](Cl)[CH2:2][OH:3] → CO/C(Cl)=C(/N)[NH:1]Cl.[CH2:2]=[O:3] (loss of formaldehyde): broken N1–C2, O3–H4; formed N1–H4; barrier 44 ± 1 kcal/mol